Lowest calculated barriers found (gas phase, no zero-point energy; reactants and products apart; closed-shell steps only)

Reactant: CNC(C)(F)OCl
Product: CC(=O)F.CNCl
Barrier: 148 ± 9 kJ/mol
Reaction energy: -55 ± 2 kJ/mol

Reactant: CNC(C)(F)OCl
Product: C/N=C(/C)OCl.F
Barrier: 169 ± 2 kJ/mol
Reaction energy: 55 ± 2 kJ/mol

Reactant: CNC(C)(F)OCl
Product: C/N=C(/C)F.OCl
Barrier: 174 ± 2 kJ/mol
Reaction energy: 69 ± 2 kJ/mol

Reactant: CNC(C)(F)OCl
Product: C/N=C(\C)OCl.F
Barrier: 174 ± 2 kJ/mol
Reaction energy: 50 ± 2 kJ/mol

Reactant: CNC(C)(F)OCl
Product: C=C(NC)OCl.F
Barrier: 186 ± 2 kJ/mol
Reaction energy: 95 ± 2 kJ/mol

Reactant: CNC(C)(F)OCl
Product: C/N=C(\C)F.OCl
Barrier: 203 ± 2 kJ/mol
Reaction energy: 73 ± 2 kJ/mol

Reactant: CNC(C)(F)OCl
Product: CNC(C)=O.FCl
Barrier: 258 ± 9 kJ/mol
Reaction energy: 43 ± 2 kJ/mol

Reactant: C[C@@]1(F)C[C@@]12CC=CCC2
Product: CC(F)CC1=CCC=CC1
Barrier: 300 ± 9 kJ/mol
Reaction energy: -43 ± 3 kJ/mol

Reactant: C[C@@]1(F)C[C@@]12CC=CCC2
Product: CC1=CC12CC=CCC2.F
Barrier: 313 ± 3 kJ/mol
Reaction energy: 152 ± 3 kJ/mol

Reactant: C[C@@]1(F)C[C@@]12CC=CCC2
Product: CC(C)(F)C1=CCC=CC1
Barrier: 335 ± 9 kJ/mol
Reaction energy: -51 ± 3 kJ/mol

Reactant: C#CN=C=C=O.C=CONC
Product: CNOC1CC=C=NC1=C=O
Barrier: 44 ± 3 kJ/mol
Reaction energy: -215 ± 3 kJ/mol

Reactant: [BH3-]/[O+]=C(\C)CCCl
Product: BOC(C)CCCl
Barrier: 72 ± 2 kJ/mol
Reaction energy: -150 ± 2 kJ/mol

Reactant: C[SiH](F)C(=O)F
Product: C[SiH](F)F.[C-]#[O+]
Barrier: 70 ± 2 kJ/mol
Reaction energy: -157 ± 2 kJ/mol

Reactant: C[SiH](F)C(=O)F
Product: C[Si](F)=C=O.F
Barrier: 231 ± 2 kJ/mol
Reaction energy: 181 ± 2 kJ/mol

Reactant: C[SiH](F)C(=O)F
Product: C/[Si](F)=C(\O)F
Barrier: 306 ± 2 kJ/mol
Reaction energy: 218 ± 2 kJ/mol

Reactant: C=C1NC[C@@H](O)[C@](N)(Cl)O1
Product: C=C1NCC(O)C(=N)O1.Cl
Barrier: 68 ± 3 kJ/mol
Reaction energy: 42 ± 3 kJ/mol

Reactant: C=C1NC[C@@H](O)[C@](N)(Cl)O1
Product: CC1=[NH+]C[C@@H]([O-])[C@](N)(Cl)O1
Barrier: 176 ± 3 kJ/mol
Reaction energy: 83 ± 3 kJ/mol

Reactant: C=C1NC[C@@H](O)[C@](N)(Cl)O1
Product: C[C@@]12NC[C@@H](O1)[C@](N)(Cl)O2
Barrier: 186 ± 3 kJ/mol
Reaction energy: -40 ± 3 kJ/mol

Reactant: C=C1NC[C@@H](O)[C@](N)(Cl)O1
Product: C=C1NC=CC(N)(Cl)O1.O
Barrier: 320 ± 3 kJ/mol
Reaction energy: 38 ± 3 kJ/mol

Reactant: C/C=C/C(CC=O)(OC)ON
Product: C=O.CC/C=C(\CC=O)ON
Barrier: 188 ± 3 kJ/mol
Reaction energy: 62 ± 3 kJ/mol

Reactant: C/C=C/C(CC=O)(OC)ON
Product: CO[C@@]1(ON)C=CO[C@H](C)C1
Barrier: 283 ± 3 kJ/mol
Reaction energy: -34 ± 3 kJ/mol

Reactant: C/C=C/C(CC=O)(OC)ON
Product: C/C=C/C(/C=C/O)(OC)ON
Barrier: 291 ± 3 kJ/mol
Reaction energy: 38 ± 3 kJ/mol

Reactant: CC(S)OC=N.CC1(Cl)C=C1N
Product: C[C@@H](S)O[C@@H](N)[C@H]1C(=N)[C@@]1(C)Cl
Barrier: 129 ± 4 kJ/mol
Reaction energy: -60 ± 4 kJ/mol

Reactant: C[C@@H]1N2[C@@H](C)C12C
Product: C/C=N/C(C)=C/C
Barrier: 145 ± 2 kJ/mol
Reaction energy: -109 ± 2 kJ/mol

Reactant: C[C@@H]1N2[C@@H](C)C12C
Product: C=C1[C@H](C)N[C@H]1C
Barrier: 278 ± 2 kJ/mol
Reaction energy: -50 ± 2 kJ/mol

Reactant: C[C@@H]1N2[C@@H](C)C12C
Product: C=C[C@@]1(C)N[C@H]1C
Barrier: 311 ± 2 kJ/mol
Reaction energy: -51 ± 2 kJ/mol

Reactant: C=C1[C@@H]2OC[C@H]1NO2
Product: C=C(C=N)C=O.C=O
Barrier: 230 ± 2 kJ/mol
Reaction energy: -79 ± 3 kJ/mol

Reactant: C=C1[C@@H]2OC[C@H]1NO2
Product: CC1=CONC1C=O
Barrier: 268 ± 2 kJ/mol
Reaction energy: -47 ± 2 kJ/mol

Reactant: C=C1[C@@H]2OC[C@H]1NO2
Product: C=C1[C@@H]2O[CH-][C@H]1[NH2+]O2
Barrier: 309 ± 2 kJ/mol
Reaction energy: 298 ± 2 kJ/mol

Reactant: CC(=N)CC#N.FC#CCCBr
Product: C/C(=C\C#N)N/C(F)=C/CCBr
Barrier: 103 ± 4 kJ/mol
Reaction energy: -228 ± 4 kJ/mol

Reactant: CC(=N)CC#N.FC#CCCBr
Product: CC(N)(CC#N)C(F)=C=CCBr
Barrier: 118 ± 4 kJ/mol
Reaction energy: -140 ± 4 kJ/mol

Reactant: CC(=N)CC#N.FC#CCCBr
Product: CC(=N)CC(=N)C(F)=C=CCBr
Barrier: 130 ± 4 kJ/mol
Reaction energy: -111 ± 4 kJ/mol

Reactant: CC(=N)CC#N.FC#CCCBr
Product: C=C(CC#N)N/C(=C/F)CCBr
Barrier: 152 ± 4 kJ/mol
Reaction energy: -185 ± 4 kJ/mol

Reactant: C=C(OCO)N(C)NCO
Product: C=O.CC(=O)N(C)NCO
Barrier: 100 ± 3 kJ/mol
Reaction energy: -36 ± 3 kJ/mol

Reactant: C=C(OCO)N(C)NCO
Product: C/N=C(/C)OCO.N=CO
Barrier: 173 ± 3 kJ/mol
Reaction energy: -115 ± 3 kJ/mol

Reactant: C=C(OCO)N(C)NCO
Product: C=C(OCO)N(C)N.C=O
Barrier: 354 ± 3 kJ/mol
Reaction energy: 70 ± 3 kJ/mol

Reactant: C=C(OCO)N(C)NCO
Product: C#CN(C)NCO.OCO
Barrier: 355 ± 3 kJ/mol
Reaction energy: 152 ± 3 kJ/mol